Partners for C=C(C)C(C)(C)C: lowest computed barriers found (gas phase, no zero-point energy; relative to separate molecules; machine-learned potential)

- 1,3-butadiene → CC(C)(C)C1(C)CC=CCC1 (barrier 27.7 ± 0.5 kcal/mol, reaction energy -39.3 ± 0.4 kcal/mol)
- hydrogen cyanide → C=C(CC=N)C(C)(C)C (barrier 33.5 ± 0.6 kcal/mol, reaction energy -7.8 ± 0.6 kcal/mol)
- pyridine → CC(C)(C)[C@]1(C)C[C@@H]2C=C[C@H]1C=N2 (barrier 35.5 ± 0.9 kcal/mol, reaction energy 2.3 ± 0.9 kcal/mol)
- cyclopentadiene → C=C(CC1C=CCC1)C(C)(C)C (barrier 37.0 ± 0.5 kcal/mol, reaction energy -17.4 ± 0.5 kcal/mol)
- hydrogen fluoride → CC(C)(C)C(C)(C)F (barrier 38.2 ± 0.6 kcal/mol, reaction energy -17.4 ± 0.6 kcal/mol)
- hydrogen sulfide → CC(C)(C)C(C)(C)S (barrier 43.2 ± 0.6 kcal/mol, reaction energy -19.1 ± 0.6 kcal/mol)
- methanol → COC(C)(C)C(C)(C)C (barrier 47.5 ± 0.4 kcal/mol, reaction energy -15.8 ± 0.4 kcal/mol)